Loss of methylamine: 8 computed examples (electronic energies, gas phase; products apart; closed-shell steps only; machine-learned potential)

barrier, reaction energy in kcal/mol
NCSCS → CN.S=CS: 58 ± 1, 18 ± 1
C=C(Cl)C(O)(CN)CBr → C=C(Cl)C(=O)CBr.CN: 71 ± 3, 20 ± 1
C=C(N)C(C)(O)NC → C=C(N)C(C)=O.CN: 39 ± 1, 8 ± 1
NC/C(O)=N/C(=S)C(O)CO → CN.O=C=NC(=S)C(O)CO: 92 ± 1, 15 ± 1
CCC(C)(CC)NC → C=C(CC)CC.CN: 72 ± 1, 18 ± 1
C=C/C(CCN)=N/C → C=CC(=C)N=C.CN: 75 ± 2, 24 ± 1
CCC(C)(CC)NC → C/C=C(\C)CC.CN: 72 ± 1, 17 ± 1
C=C(C)OCC(N)NC → C=C(C)OCC=N.CN: 63 ± 1, 19 ± 1